Calculated reactions and barriers (gas phase, electronic energies; products apart; closed-shell steps only; ±1.4 kJ/mol)

C[C:2](C)(C=[CH2:1])[CH:3](C)[CH3:4] → C[C:2](C)=C[CH3:1].C[CH:3]=[CH2:4] (loss of propene): broken C2–C3, C4–H5; formed C1–H5; barrier 251 kJ/mol, energy change 86 kJ/mol

CC(C(C)(C)[CH:2]=[CH2:1])[CH3:3] → C[C@H]1C(C)(C)[C@@H:2]([CH3:1])[CH2:3]1 (rearrangement): broken C3–H4; formed C1–H4, C2–C3; barrier 298 kJ/mol, energy change -4 kJ/mol